Computed reactions, easiest found (gas phase, electronic energies; reactants and products apart; closed-shell steps only)

Reactant: C/C=C1\C=CCCO1
Product: CCC1=CC=CCO1
Reaction energy: -1.2 ± 0.3 kcal/mol
Barrier: 67.9 ± 0.3 kcal/mol

Reactant: C/C=C1\C=CCCO1
Product: C=C/C=C\C(=O)CC
Reaction energy: -1.0 ± 0.3 kcal/mol
Barrier: 70.4 ± 0.3 kcal/mol

Reactant: C/C=C1\C=CCCO1
Product: C=C/C=C\C(O)=C/C
Reaction energy: 10.2 ± 0.3 kcal/mol
Barrier: 74.5 ± 0.4 kcal/mol

Reactant: C/C=C1\C=CCCO1
Product: CC1CCC=CC1=O
Reaction energy: -21.5 ± 0.3 kcal/mol
Barrier: 81.7 ± 2.0 kcal/mol

Reactant: N=CC(Cl)(CCl)CCl
Product: Cl.N=C/C(=C/Cl)CCl
Reaction energy: 14.7 ± 0.6 kcal/mol
Barrier: 62.5 ± 0.6 kcal/mol

Reactant: N=CC(Cl)(CCl)CCl
Product: Cl.N=C/C(=C\Cl)CCl
Reaction energy: 14.1 ± 0.6 kcal/mol
Barrier: 64.1 ± 0.6 kcal/mol

Reactant: N=CC(Cl)(CCl)CCl
Product: ClCC1(CCl)NC1Cl
Reaction energy: 12.5 ± 0.6 kcal/mol
Barrier: 66.3 ± 0.6 kcal/mol

Reactant: N=CC(Cl)(CCl)CCl
Product: Cl.ClCC1(CCl)C=N1
Reaction energy: 37.5 ± 0.6 kcal/mol
Barrier: 72.0 ± 0.6 kcal/mol

Reactant: N=CC(Cl)(CCl)CCl
Product: C=C(Cl)CCl.N=CCl
Reaction energy: 20.4 ± 0.6 kcal/mol
Barrier: 72.7 ± 0.6 kcal/mol

Reactant: N=CC(Cl)(CCl)CCl
Product: Cl.N=C=C(CCl)CCl
Reaction energy: 20.9 ± 0.6 kcal/mol
Barrier: 75.7 ± 0.6 kcal/mol

Reactant: N=CC(Cl)(CCl)CCl
Product: N=CCC(Cl)(Cl)CCl
Reaction energy: 1.7 ± 0.6 kcal/mol
Barrier: 78.0 ± 0.6 kcal/mol

Reactant: N=CC(Cl)(CCl)CCl
Product: N=CC(Cl)(Cl)CCCl
Reaction energy: 2.4 ± 0.6 kcal/mol
Barrier: 83.2 ± 0.6 kcal/mol

Reactant: N/C(S)=N\O.N=N/C(Cl)=C\N
Product: N=C/C(Cl)=N/N.NC(=S)NO
Reaction energy: -15.4 ± 0.8 kcal/mol
Barrier: 2.4 ± 0.8 kcal/mol

Reactant: N/C(S)=N\O.N=N/C(Cl)=C\N
Product: N=N[C@@H](Cl)[C@@H](N)N(O)C(N)=S
Reaction energy: -19.4 ± 0.8 kcal/mol
Barrier: 16.7 ± 0.8 kcal/mol

Reactant: N/C(S)=N\O.N=N/C(Cl)=C\N
Product: N=N[C@@H](Cl)[C@@H](N)N/C(S)=N\O
Reaction energy: -8.0 ± 0.8 kcal/mol
Barrier: 45.0 ± 0.8 kcal/mol

Reactant: C#CC(C)OC(=C=O)OC
Product: CC=C=CC(=O)C(=O)OC
Reaction energy: -60.2 ± 0.4 kcal/mol
Barrier: 18.7 ± 0.5 kcal/mol

Reactant: C#CC(C)OC(=C=O)OC
Product: C#CC(C)OC#CO.C=O
Reaction energy: 37.8 ± 0.4 kcal/mol
Barrier: 66.0 ± 0.4 kcal/mol

Reactant: CC1OCP1.C[C@@H]1C(=O)[C@H]1S
Product: C[C@H]1[C@H](S)[C@H]1OP1CO[C@H]1C
Reaction energy: -37.8 ± 0.8 kcal/mol
Barrier: 37.8 ± 0.8 kcal/mol

Reactant: C[C@@H]1CC[C@]2(N)C(=S)[C@H]12
Product: CC1C=C([S-])C(=[NH2+])CC1
Reaction energy: -19.6 ± 0.6 kcal/mol
Barrier: 2.0 ± 0.6 kcal/mol

Reactant: C[C@@H]1CC[C@]2(N)C(=S)[C@H]12
Product: C=C[C@@H](C)[C@@H]1C(N)=C1S
Reaction energy: 31.0 ± 0.6 kcal/mol
Barrier: 73.7 ± 0.6 kcal/mol